Calculated reactions, lowest barriers found (electronic energies, gas phase; reactants and products apart; from a machine-learned potential)

# CCCO/C(C)=C/SC
  C=CC.CSCC(C)=O   ΔE = 24 ± 3 kJ/mol   activation energy 205 ± 3 kJ/mol  (loss of propene)
  C.C=C(C=S)OCCC   ΔE = 74 ± 3 kJ/mol   activation energy 290 ± 9 kJ/mol  (loss of methane)
  C=CC.CS/C=C(\C)O   ΔE = 66 ± 3 kJ/mol   activation energy 291 ± 3 kJ/mol  (loss of propene)
  CC#CSC.CCCO   ΔE = 139 ± 3 kJ/mol   activation energy 311 ± 3 kJ/mol
  C=C=CSC.CCCO   ΔE = 145 ± 3 kJ/mol   activation energy 348 ± 3 kJ/mol
  [CH2-]/[S+]=C/C(C)OCCC   ΔE = 167 ± 3 kJ/mol   activation energy 364 ± 9 kJ/mol  ([1,4] hydrogen shift)
  C/C=C\SC.CCC=O   ΔE = 42 ± 3 kJ/mol   activation energy 410 ± 3 kJ/mol

* * *

# C/C=C(/N)[SiH3].NC(F)N=C=O
  C[C@H]1C(=O)N([C@@H](N)F)[C@@]1(N)[SiH3]   ΔE = -49 ± 3 kJ/mol   activation energy 78 ± 3 kJ/mol  ([2+2] cycloaddition)
  C=C[C@](N)([SiH3])C(=O)N[C@@H](N)F   ΔE = -67 ± 3 kJ/mol   activation energy 157 ± 3 kJ/mol  (addition)
  CCC(N)([SiH3])C(=O)/N=C(/N)F   ΔE = -81 ± 3 kJ/mol   activation energy 164 ± 3 kJ/mol  (addition)
  C=C[C@H](N)[SiH2]O/C=N\[C@H](N)F   ΔE = -87 ± 3 kJ/mol   activation energy 191 ± 3 kJ/mol

* * *

# CO/N=C/CBr.N=C=C/N=C\N
  CO[N-]C(CBr)C(=N)/C=N/C=[NH2+]   ΔE = 47 ± 9 kJ/mol   activation energy 117 ± 9 kJ/mol  (addition)
  CON[C@H](CBr)[C@H](N)N=C=C=N   ΔE = 54 ± 4 kJ/mol   activation energy 218 ± 4 kJ/mol  (addition)